Calculated reactions and barriers (gas phase, no zero-point energy; products apart; machine-learned potential, ±0.5 kcal/mol)

reactant: O=[C:1]1[N:2]=C=C(F)[O:3][NH:4]1
product: FC(C#[N:2])=[O:3].O=[C:1]=[NH:4]
bonds: broken C1–N2, O3–N4
barrier: 6.7 kcal/mol
reaction energy: -97.4 kcal/mol

reactant: O=[C:1]1N=C=[C:2](F)[O:3][NH:4]1
product: O=[C:1]=NC#[C:2]F.[O:3]=[NH:4]
bonds: broken C1–N4, C2–O3
barrier: 42.7 kcal/mol
reaction energy: 23.6 kcal/mol

reactant: FC1=C=NC(=[O:1])[NH:2]O1
product: FC1=C=NC([OH:1])=[N:2]O1
bonds: broken N2–H3; formed O1–H3
barrier: 45.2 kcal/mol
reaction energy: -1.4 kcal/mol


reactant: O=[C:1]1N=[CH:2][CH:3]([SH:4])[O:5]1
product: O=[C:1]=N[CH:2]([CH:3]=[O:5])[SH:4]
bonds: broken C1–O5, C3–S4; formed C2–S4
barrier: 30.4 kcal/mol
reaction energy: 3.8 kcal/mol

reactant: O=[C:1]1N=[CH:2]C([SH:3])[O:4]1
product: O=[C:1]=N[C@H:2]1[C@@H]([OH:4])[S:3]1
bonds: broken C1–O4, S3–H5; formed C2–S3, O4–H5
barrier: 47.0 kcal/mol
reaction energy: 9.8 kcal/mol

reactant: O=[C:1]1N=[CH:2][CH:3](S)[O:4]1
product: O=[C:1]=N[CH2:2][C:3](S)=[O:4]
bonds: broken C1–O4, C3–H5; formed C2–H5
barrier: 48.0 kcal/mol
reaction energy: -6.9 kcal/mol

reactant: C1=NC(=[O:1])[O:4][CH:2]1[SH:3]
product: C(=N/C([OH:1])=[O:4])/[CH:2]=[S:3]
bonds: broken C2–O4, S3–H5; formed O1–H5
barrier: 59.4 kcal/mol
reaction energy: 8.6 kcal/mol